Computed reactions, easiest found (electronic energies, gas phase; relative to separate molecules; products apart, ions in contact)

product, barrier, reaction energy (kcal/mol)

# C#N.Cc1ccc(C2=CC(=O)OC2=O)cc1
CC1=C[C@H]2C=N[C@H]3C(=O)OC(=O)C3=C2C=C1	37.3 ± 1.2	7.6 ± 1.1
CC1=CC/C(=C2/C(=O)OC(=O)C2C#N)C=C1	48.5 ± 1.1	6.8 ± 1.1


# CC1(C=O)CCC1=S
C/C(=C/O)CC=C=S	46.0 ± 0.6	11.1 ± 0.6
CC1(C=O)CC=C1S	57.6 ± 0.6	6.0 ± 0.6
C=C(C=O)CCC=S	67.0 ± 0.6	0.3 ± 0.6
CC12CC=C1SOC2	77.8 ± 2.1	28.6 ± 0.6


# F.NCC1=CC(=O)OC1=O
NCC1=CC(O)(F)OC1=O	37.9 ± 0.7	-1.8 ± 0.7
NCC1(F)CC(=O)OC1=O	51.6 ± 0.7	-8.2 ± 0.7
NC[C@H]1C(=O)OC(=O)[C@@H]1F	58.3 ± 0.7	-4.1 ± 0.7
C=C(CN)C(=O)OC(=O)F	76.6 ± 0.7	6.4 ± 0.7


# NC1C(=O)C=CC([O-])=C1C(F)(F)F
[O-]C1=C[C@H]2[NH2+][C@@H]1C(C(F)(F)F)=C2[O-]	45.0 ± 0.9	40.5 ± 0.9
[O-]C1=CC=C([O-])[C@]2(C(F)(F)F)[NH2+][C@H]12	65.4 ± 1.0	64.6 ± 1.0


# C/C(Br)=C(\N)F.NC1C=C1CO
C[C@](Br)(C(=N)F)[C@@]1(CO)C[C@@H]1N	17.3 ± 0.8	-59.1 ± 0.8
C[C@](Br)(C(=N)F)[C@@H]1[C@H](N)[C@H]1CO	20.3 ± 0.8	-57.0 ± 0.8
C[C@](Br)(C(=N)F)[C@]1(CO)C[C@@H]1N	22.9 ± 0.8	-53.5 ± 0.8
C[C@](Br)([C@@H](N)F)[C@H]1/C(=C/O)[C@@H]1N	36.5 ± 2.2	-48.2 ± 0.8


# CC(C)/C=C/P.N=C(Br)CO
CC(C)[C@H](C=P)[C@@](N)(Br)CO	28.5 ± 0.8	-17.6 ± 0.8
CC(C)/C=C/[PH+]=C(/N)CO.[Br-]	42.0 ± 0.8	-16.7 ± 0.8


# CC=C=C(O)CNCC
C/C=C\C(=O)CNCC	50.1 ± 0.6	-22.5 ± 0.6
C=CC#CCNCC.O	76.3 ± 0.7	16.0 ± 0.6
C.C#CC(=O)CNCC	83.0 ± 0.6	13.5 ± 0.6
CC=C=C=CNCC.O	84.3 ± 0.6	16.3 ± 0.6
C=NCC.CC=C=CO	86.2 ± 0.7	23.7 ± 0.6
C.C=NCC(O)=C=CC	89.0 ± 2.1	17.9 ± 0.6
CC=C=C=O.CCNC	98.6 ± 0.6	19.0 ± 0.6


# CCC1=CC(=O)OC1=O.c1ccoc1
CCC1=CC(=O)O[C@]12O[C@@H]1C=C[C@H]2O1	32.3 ± 0.6	14.9 ± 0.6
CC[C@]12C=C(OC1=O)O[C@H]1OC=C[C@H]12	68.9 ± 0.6	59.9 ± 0.6
CCC1=C2OC(=O)[C@H]1[C@@H]1C=CO[C@@H]1O2	71.3 ± 0.6	62.8 ± 0.6
CCC1(c2ccco2)C=C(O)OC1=O	85.6 ± 0.6	-0.5 ± 0.6


# CC(=O)O.O=C1C=C(C(=O)O)C(=O)O1
CC(O)(O)OC(=O)C1=CC(=O)OC1=O	14.8 ± 0.6	2.9 ± 0.6
CC(=O)OC1(O)C=C(C(=O)O)C(=O)O1	15.2 ± 0.6	-0.6 ± 0.6
CC(=O)OC1(C(=O)O)CC(=O)OC1=O	34.8 ± 0.6	-9.4 ± 0.6
C=C(O)O[C@H]1C(=O)OC(=O)[C@@H]1C(=O)O	47.9 ± 0.6	16.2 ± 0.6


# CC(C)(O)OCO
C=O.CC(C)=O.O	37.0 ± 0.3	23.1 ± 0.3
CC(C)=O.OCO	46.4 ± 0.3	9.1 ± 0.3
C=O.CC(C)(O)O	47.5 ± 0.3	14.7 ± 0.3
C=C(C)OCO.O	67.3 ± 0.3	19.2 ± 0.3
C.CC(=O)OCO	77.3 ± 0.3	-5.3 ± 0.3


# C=CO.CS(=O)(=O)C1=CC(=O)OC1=O
CS(=O)(=O)C1=CC(=O)OC1(O)CC=O	12.0 ± 1.0	-23.7 ± 1.0
CS1(=O)=C2C(=O)OC(=O)C2CC(O)O1	13.0 ± 1.0	-9.3 ± 1.0
CS(=O)(=O)C1(CC=O)CC(=O)OC1=O	15.7 ± 1.0	-40.6 ± 1.0
CS(=O)(=O)C(=C=O)[C@H]1C[C@@H](O)OC1=O	18.0 ± 1.0	-24.7 ± 1.0
CS1(=O)=C2C(=O)OC(=O)C2C(O)CO1	38.8 ± 1.1	-4.3 ± 1.0
C=C(O)C1C(=O)OC(=O)C1=S(C)(=O)O	42.2 ± 1.0	-3.7 ± 1.0


# C[C@H]1[C@H](S)C[C@](N)(Cl)[C@@H]1C
C[C@@H]1[C@@H](C)C(=N)C[C@H]1S.Cl	19.7 ± 0.7	14.5 ± 0.7
CC1=CC[C@](N)(Cl)[C@@H]1C.S	70.3 ± 2.1	18.6 ± 0.7
CC1=C(N)C[C@@H](S)[C@@H]1C.Cl	74.4 ± 0.7	15.6 ± 0.7
C[C@@H](C=S)[C@@H](C)[C@@](C)(N)Cl	76.0 ± 0.7	17.6 ± 0.7
CC[C@@H](C)[C@@](N)(Cl)CC=S	79.2 ± 0.7	19.2 ± 0.7
C[C@@H]([C@@H](C)S)[C@@H](C)C(=N)Cl	98.5 ± 0.7	13.6 ± 0.7